Lowest calculated barriers found (electronic energies, gas phase; products apart; from a machine-learned potential, ±3 kJ/mol)

Reactant: COC(=O)OCc1cccs1
Product: C=C1SC=CC1OC(=O)OC
Reaction energy: 79 kJ/mol
Barrier: 208 kJ/mol

Reactant: COC(=O)OCc1cccs1
Product: COCc1cccs1.O=C=O
Reaction energy: -3 kJ/mol
Barrier: 248 kJ/mol

Reactant: COC(=O)OCc1cccs1
Product: C=O.Cc1cccs1.O=C=O
Reaction energy: 30 kJ/mol
Barrier: 360 kJ/mol

Reactant: COC(=O)OCc1cccs1
Product: CO[C@]12OC[C@]13C=C[C@H](O2)S3
Reaction energy: 324 kJ/mol
Barrier: 372 kJ/mol

Reactant: COC(=O)OCc1cccs1
Product: COC(=O)OC=C=C/C=C\S
Reaction energy: 217 kJ/mol
Barrier: 413 kJ/mol

Reactant: COC(=O)OCc1cccs1
Product: COC(=O)OCC=C=CC=S
Reaction energy: 207 kJ/mol
Barrier: 445 kJ/mol

Reactant: COC(=O)OCc1cccs1
Product: CO[C]O.O=Cc1cccs1
Reaction energy: 256 kJ/mol
Barrier: 448 kJ/mol

Reactant: COC(=O)OCc1cccs1
Product: C=O.O[C]OCc1cccs1
Reaction energy: 296 kJ/mol
Barrier: 453 kJ/mol

Reactant: COC(=O)OCc1cccs1
Product: C=C=CC(=S)COC(=O)OC
Reaction energy: 194 kJ/mol
Barrier: 460 kJ/mol